Calculated relative energies of isomers, kcal/mol (gas phase, no zero-point energy; best shapes found; machine-learned potential)

isomer,energy
C/C=C/C(Cl)CC(=O)Br,0.0
C[C@@H]1C=C[C@@](Cl)(CBr)O1,3.0 ± 0.6
C[C@@H]1C=CC[C@@](Cl)(Br)O1,6.0 ± 0.6
C=C/C=C\CC(O)(Cl)Br,17.0 ± 0.6
CC(O)/C=C\C=C(\Cl)Br,21.5 ± 0.6

---

isomer,energy
C[C@H]1S[C@@H](O)[C@H](CBr)[C@@]1(C)F,0.0
C[C@@H](S)[C@](C)(F)[C@H](C=O)CBr,15.0 ± 0.8
C[C@@H](S)[C@](C)(F)/C(=C\O)CBr,18.6 ± 0.8

---

isomer,energy
N[C@@H]1S[C@H]1C=O,0.0
N=CC(=S)CO,7.4 ± 0.4
NC1OCC1=S,18.1 ± 0.4
[NH2+]=CC1([S-])CO1,38.8 ± 0.4
S[C@@]12CO[C@@H]1N2,41.6 ± 0.4

---

isomer,energy
C[C@@H]1CCCC[C@]1(C)O,0.0
CCCCC(C)C(C)=O,7.7 ± 0.4
CCCCCCC(C)=O,9.8 ± 0.4
CCCC/C(C)=C(/C)O,18.6 ± 0.4
C=C(O)CCCCCC,20.5 ± 0.4

---

isomer,energy
CC1=C2CC=NSC2C(=O)O1,0.0
CC(=O)C1CC=NSC1=C=O,19.4 ± 0.8
C=C1O[C@@H]2C[C@H]1C(=C=O)SN2,28.8 ± 0.8
CC(=O)/C=C\C=N/SC=C=O,37.2 ± 0.8
C/C([O-])=C1/CCN=[S+]C1=C=O,55.4 ± 2.2

---

isomer,energy
C[Si](C)(C)/C=C/ON=O,0.0
C[Si](C)(C)/C=C/[N+](=O)[O-],0.3 ± 0.6
C[Si]1(C)CC1/C=[N+](\[O-])O,29.9 ± 0.6
C[Si](C)(C)C=C=[N+]([O-])O,36.4 ± 0.6

---

isomer,energy
CC([SiH3])C(=O)F,0.0
C/C=C(\F)O[SiH3],2.0 ± 0.4
C/C([SiH3])=C(/O)F,20.9 ± 0.4

---

isomer,energy
O=CNC(O)Br,0.0
O/C=N/C(O)Br,9.5 ± 0.4
OC(O)/N=C/Br,16.9 ± 0.4

---

isomer,energy
C=CON=O,0.0
C=C[N+](=O)[O-],0.3 ± 0.3
[O-][N+]1=CCO1,21.3 ± 0.3
C=C=[N+]([O-])O,39.5 ± 0.3

---

isomer,energy
C#CCC(Cl)(C#N)C(=C)N=C,0.0
C#CCC(Cl)(C#N)C1=NCC1,2.7 ± 0.8
C=C=CN=C=C(Cl)C1=NCC1,28.3 ± 0.8
ClC1(C2=NCC2)C=C=CN=C1,31.9 ± 0.8